Calculated reactions, lowest barriers found (gas phase, no zero-point energy; products apart; closed-shell steps only; machine-learned potential, ±0.8 kcal/mol)

reaction, barrier, reaction energy (kcal/mol)
C[Si](C)(C)CC(=O)/C=C(\O)C=O >> C[Si](C)(C)C/C(O)=C/C(=O)C=O  7.3  0.9
C[Si](C)(C)CC(=O)/C=C(\O)C=O >> C[Si](C)(C)C.O=C=CC(=O)C=O  74.0  26.3
CCC(=O)/C=C(\O)[Si](C)(C)C >> CC/C(O)=C/C(=O)[Si](C)(C)C  5.8  2.8
CCC(=O)/C=C(\O)[Si](C)(C)C >> CC.C[Si](C)(C)C(=O)C=C=O  66.6  28.0
CCC(=O)/C=C(\O)[Si](C)(C)C >> C=C.C[Si](C)(C)C(O)C=C=O  81.3  49.2
CCC(=O)/C=C(\O)[Si](C)(C)C >> C=C.C[Si](C)(C)/C(O)=C/C=O  100.2  32.1
NCC(=O)/C=C\O >> NC/C(O)=C/C=O  5.1  1.5
NCC(=O)/C=C\O >> [O-]C1=CC(O)[NH2+]C1  45.9  31.2
NCC(=O)/C=C\O >> NCC(=O)CC=O  67.9  5.5
NCC(=O)/C=C\O >> CN.O=C=CC=O  68.1  28.3
NCC(=O)/C=C\O >> NCC(O)=C=CO  78.0  36.8
NCC(=O)/C=C\O >> C=N.O=C=CCO  78.0  43.1
CS(=O)(=O)CC(=O)/C=C(/O)CO >> CS(=O)(=O)/C=C(O)/C=C(/O)CO  55.5  5.6
CS(=O)(=O)CC(=O)/C=C(/O)CO >> CS(=O)(=O)CC(=O)CC(=O)CO  58.4  -4.7
CS(=O)(=O)CC(=O)/C=C(/O)CO >> CS(=O)(=O)CC(=O)CC1(O)CO1  63.5  13.3
CS(=O)(=O)CC(=O)/C=C(/O)CO >> CS1(=O)=CC(=O)CC(O)(CO)O1  72.1  23.7
CS(=O)(=O)CC(=O)/C=C(/O)CO >> C=O.CS(=O)(=O)CC(=O)/C=C/O  115.3  24.5